Isomers, calculated energies in kJ/mol (gas phase, electronic energies; best shapes found; ±2 kJ/mol)

isomer,energy
[N-]=[N+]=NCC(=O)CF,0
C=N/N=N\C(=O)CF,69
N=N/N=C\C(=O)CF,72
N#[N+]/N=C\C([O-])CF,145
FCC12CN1N=NO2,168

isomer,energy
CP(C)CC(=O)CC=O,0
CP(C)CC(=O)/C=C/O,12
CP(C)C/C(O)=C\C=O,16
CP(C)/C=C(\O)CC=O,26
CP(C)/C=C1\CC(O)O1,79

isomer,energy
C=NC(=N)C(C)C,0
CC(C)C1=NCN1,36
CC(C)=C1NCN1,68
CC(C)C1=[NH+][CH-]N1,187

isomer,energy
CCC(=O)SC,0
CSCC(C)=O,32
CS/C=C(/C)O,55
CC1(O)CSC1,69
C=C(O)CSC,74
CS/C=C(\C)O,74
COC1(C)CS1,114
CSC1(C)CO1,141